Computed reactions and their energies (gas phase, no zero-point energy; reactants and products apart; closed-shell steps only)

reaction, reaction energy (kJ/mol)
C=CCC1CS1.S=C1SCS1 >> SC1(C/C=C\C2CS2)SCS1  -18 ± 3
C=CCC1CS1.S=C1SCS1 >> C(=C/C1CS1)/CSC1SCS1  -5 ± 3
COC/N=N/C(N)OCO >> C=O.COC/N=N/C(N)O  +55 ± 3
COC/N=N/C(N)OCO >> COCN=N.N=COCO  +40 ± 3
COC/N=N/C(N)OCO >> COC/N=N/C=N.OCO  +55 ± 3
Cc1nocc1OC#N >> C=C1[N-]OC=C1OC#[NH+]  +256 ± 9
Cc1nocc1OC#N >> CC1=NOC(C#N)C1=O  -49 ± 3
Cc1nocc1OC#N >> Cc1noc2[nH+][c-]oc12  +92 ± 3
Cc1nocc1OC#N >> CC(=N)C(=C=O)OC#N  -7 ± 3
CC1CC=CN1O >> CC1C=CC=N1.O  -118 ± 2
CC1CC=CN1O >> C[C@H]1C[C@H](O)C=N1  -146 ± 2
CC1CC=CN1O >> CC1=NC=CC1.O  -125 ± 2
CC1CC=CN1O >> C=CCC/C=N/O  +24 ± 2
CC1CC=CN1O >> CCC/C=C\N=O  +71 ± 2
C[C@H]1O[C@@H](O)SCC1=O >> CC(O)C(=O)CSC=O  -19 ± 3
C[C@H]1O[C@@H](O)SCC1=O >> C[C@H]1O[C@H]2O[C@]1(O)CS2  -8 ± 3
C[C@H]1O[C@@H](O)SCC1=O >> C/C=C(/O)CSC(=O)O  -48 ± 3
C[C@H]1O[C@@H](O)SCC1=O >> CS[C@@H]1OC(=O)[C@@H](C)O1  -39 ± 3
C[C@H]1O[C@@H](O)SCC1=O >> CC1=C(O)CSC(O)O1  +36 ± 3
CON(C)CSC=S >> C/N=C/SC=S.CO  -78 ± 2
CON(C)CSC=S >> C/N=C\SC=S.CO  -75 ± 2
CON(C)CSC=S >> C=NCSC=S.CO  -56 ± 2